Calculated start, saddle point and product (gas phase, no zero-point energy; ±3 kJ/mol)

C[Si@H](O)C[C@@]1(F)CCC=C1N → C[SiH](O)/C=C1/CCC=C1N.F (loss of hydrogen fluoride)

25
reactant, positions in Å
C -2.159 -1.305 1.901
Si -0.907 -1.470 0.540
O -0.477 -3.046 0.298
C 0.703 -0.619 0.986
C 1.179 0.446 0.023
F 2.282 1.094 0.643
C 1.619 -0.058 -1.349
C 1.219 1.033 -2.358
C 0.210 1.847 -1.598
C 0.179 1.520 -0.303
N -0.657 1.987 0.717
H -2.387 -0.249 2.056
H -3.090 -1.818 1.657
H -1.780 -1.717 2.837
H -1.471 -0.916 -0.711
H -1.165 -3.660 0.042
H 1.479 -1.383 1.073
H 0.591 -0.169 1.977
H 1.087 -0.983 -1.575
H 2.685 -0.280 -1.338
H 2.073 1.644 -2.657
H 0.803 0.600 -3.269
H -0.393 2.622 -2.052
H -0.163 2.124 1.585
H -1.149 2.831 0.467

25
transition state, 188 kJ/mol above the reactant
C -2.073 -1.030 2.179
Si -1.200 -1.472 0.608
O -1.020 -3.107 0.472
C 0.607 -0.898 0.603
C 0.907 0.145 -0.343
F 1.324 1.374 1.715
C 1.965 0.073 -1.376
C 1.545 1.092 -2.442
C 0.397 1.798 -1.804
C 0.099 1.307 -0.566
N -0.803 1.675 0.399
H -2.155 0.051 2.267
H -3.078 -1.455 2.205
H -1.520 -1.406 3.039
H -1.914 -0.949 -0.576
H -1.784 -3.654 0.649
H 1.269 -1.755 0.499
H 0.753 -0.397 1.581
H 2.090 -0.944 -1.746
H 2.900 0.356 -0.884
H 2.340 1.794 -2.704
H 1.254 0.586 -3.364
H -0.115 2.630 -2.266
H -0.196 1.719 1.255
H -1.278 2.541 0.195

25
product, 28 kJ/mol relative to the reactant
C -1.863 -0.942 2.298
Si -1.334 -1.568 0.627
O -1.166 -3.213 0.705
C 0.378 -1.113 0.053
C 0.810 -0.008 -0.590
F 0.916 0.780 2.349
C 2.114 0.168 -1.332
C 1.805 1.264 -2.371
C 0.607 1.957 -1.783
C 0.063 1.240 -0.781
N -1.091 1.482 -0.031
H -2.033 0.132 2.319
H -2.801 -1.428 2.577
H -1.121 -1.183 3.058
H -2.355 -1.228 -0.383
H -1.946 -3.724 0.918
H 1.066 -1.958 0.051
H 0.932 0.154 1.658
H 2.469 -0.764 -1.765
H 2.874 0.532 -0.637
H 2.642 1.945 -2.523
H 1.570 0.820 -3.341
H 0.219 2.898 -2.148
H -0.888 1.494 0.960
H -1.552 2.340 -0.292

Changing bonds at start, saddle and product (Å; atoms numbered as listed): C4–H18 1.09, 1.11, 2.12; C5–F6 1.42, 2.43, 3.04; F6–H18 2.50, 1.87, 0.93


CCCC(N)O[SiH2]O → CCCC(N)[OH+][SiH2][O-] ([1,3] hydrogen shift)

21
reactant, positions in Å
C 0.295 2.960 -1.099
C -0.153 1.735 -0.313
C 0.940 0.678 -0.255
C 0.530 -0.602 0.450
N 0.207 -0.368 1.825
O -0.562 -1.177 -0.297
Si -0.777 -2.784 -0.422
O -1.102 -3.506 1.016
H -0.494 3.708 -1.157
H 0.572 2.686 -2.118
H 1.164 3.426 -0.634
H -1.043 1.303 -0.771
H -0.429 2.045 0.698
H 1.238 0.416 -1.272
H 1.819 1.076 0.254
H 1.365 -1.309 0.428
H -0.026 -1.236 2.288
H -0.591 0.248 1.903
H -1.890 -2.958 -1.365
H 0.466 -3.432 -0.865
H -1.976 -3.391 1.385

21
transition state, 212 kJ/mol above the reactant
C 0.234 2.520 -1.318
C -0.226 1.546 -0.241
C 0.805 0.449 -0.011
C 0.362 -0.634 0.952
N 0.004 -0.128 2.223
O -0.775 -1.336 0.313
Si -0.572 -2.664 -0.887
O -1.133 -3.625 0.217
H -0.496 3.312 -1.473
H 0.379 2.005 -2.268
H 1.182 2.985 -1.044
H -1.178 1.100 -0.529
H -0.394 2.094 0.688
H 1.053 -0.026 -0.964
H 1.726 0.877 0.382
H 1.148 -1.379 1.082
H -0.209 -0.861 2.883
H -0.775 0.512 2.173
H -1.366 -2.289 -2.069
H 0.865 -2.653 -1.238
H -1.083 -2.289 0.809

21
product, 194 kJ/mol relative to the reactant
C 0.127 2.500 -1.333
C -0.283 1.519 -0.243
C 0.764 0.429 -0.062
C 0.408 -0.622 0.966
N 0.072 -0.096 2.224
O -0.740 -1.389 0.361
Si -0.501 -2.768 -0.892
O -1.159 -3.914 -0.114
H -0.618 3.282 -1.458
H 0.243 1.990 -2.290
H 1.078 2.975 -1.091
H -1.243 1.067 -0.494
H -0.416 2.066 0.693
H 0.940 -0.076 -1.013
H 1.714 0.868 0.247
H 1.208 -1.351 1.080
H -0.030 -0.785 2.953
H -0.702 0.547 2.212
H -1.123 -2.128 -2.071
H 0.973 -2.645 -1.036
H -1.160 -1.951 1.038

Bond lengths, start to saddle to product (Å; atoms in order): O8–H21 0.96, 1.46, 2.28; O6–H21 3.12, 1.12, 0.97